Calculated reaction energies (gas phase, no zero-point energy; products apart; ±0.6 kcal/mol)

# OC(F)OSN1COC1
1. F.O=COSN1COC1; ΔE = +2.8 kcal/mol
2. O=CF.OSN1COC1; ΔE = +9.0 kcal/mol
3. OC(F)OS1=NCOC1; ΔE = -3.2 kcal/mol
4. C=NSOC(O)F.C=O; ΔE = +8.1 kcal/mol
# O=C1OCC1=S
1. C=C=S.O=C=O; ΔE = -18.7 kcal/mol
2. O=C=O.[C]1CS1; ΔE = +25.9 kcal/mol
3. O=CC1SC1=O; ΔE = +0.5 kcal/mol
4. S=C1CO1.[C-]#[O+]; ΔE = +19.6 kcal/mol
# CP(O)CN1CCC1=O
1. CP1CN2CCC2(O)O1; ΔE = +15.8 kcal/mol
2. C=C.CP(O)CN=C=O; ΔE = +22.9 kcal/mol
3. C.O=PCN1CCC1=O; ΔE = +26.8 kcal/mol
4. CCN1CP(C)OC1=O; ΔE = -16.2 kcal/mol
5. CP(O)/C=N\CCC=O; ΔE = +22.5 kcal/mol
6. CP(O)CN1CC=C1O; ΔE = +37.7 kcal/mol
# C/N=C(\C)C(C)[SiH3]
1. C/[NH+]=C(\C)C(C)[SiH2-]; ΔE = +27.6 kcal/mol
2. CN/C(C)=C(/C)[SiH3]; ΔE = +4.1 kcal/mol
3. C=C=NC.CC[SiH3]; ΔE = +32.1 kcal/mol
4. C/N=C(\C)C[SiH2]C; ΔE = -11.6 kcal/mol